Easiest reactions found, calculated (gas phase, electronic energies; products apart; closed-shell steps only; machine-learned potential)

{
  "reactant": "CCCC(N)(O)O",
  "reactions_kj_mol": [
    {
      "product": "CCCC(=O)O.N",
      "barrier": 151,
      "reaction_energy": -18,
      "error": 2,
      "type": "loss of ammonia"
    },
    {
      "product": "CCCC(N)=O.O",
      "barrier": 153,
      "reaction_energy": -18,
      "error": 2,
      "type": "loss of water"
    },
    {
      "product": "CCCC(=N)O.O",
      "barrier": 207,
      "reaction_energy": 29,
      "error": 2,
      "type": "loss of water"
    },
    {
      "product": "CCC.NC(=O)O",
      "barrier": 315,
      "reaction_energy": -40,
      "error": 2
    },
    {
      "product": "CCC=C(O)O.N",
      "barrier": 318,
      "reaction_energy": 94,
      "error": 2,
      "type": "loss of ammonia"
    }
  ]
}

---

{
  "reactant": "CCC(C=S)CCCON",
  "reactions_kj_mol": [
    {
      "product": "C=CC(CS)CCCON",
      "barrier": 237,
      "reaction_energy": 11,
      "error": 3
    },
    {
      "product": "C=S.CC/C=C\\CCON",
      "barrier": 257,
      "reaction_energy": 120,
      "error": 3
    }
  ]
}

---

{
  "reactant": "ClC1=C2NC2NCO1",
  "reactions_kj_mol": [
    {
      "product": "C=NC1[NH2+]/C1=C(/[O-])Cl",
      "barrier": 138,
      "reaction_energy": -12,
      "error": 2
    },
    {
      "product": "[CH]NCOC(Cl)=C=N",
      "barrier": 207,
      "reaction_energy": 119,
      "error": 2
    },
    {
      "product": "ClC1=C=NCNCO1",
      "barrier": 248,
      "reaction_energy": -27,
      "error": 2
    }
  ]
}

---

{
  "reactant": "OC1=CCCCO1",
  "reactions_kj_mol": [
    {
      "product": "C=C.C=CC(=O)O",
      "barrier": 187,
      "reaction_energy": 56,
      "error": 1,
      "type": "retro-[4+2] cycloaddition"
    },
    {
      "product": "O=C=CCCCO",
      "barrier": 203,
      "reaction_energy": 58,
      "error": 1
    },
    {
      "product": "O=C1CCCCO1",
      "barrier": 215,
      "reaction_energy": -72,
      "error": 1,
      "type": "[1,3] hydrogen shift"
    },
    {
      "product": "C=COC(O)C=C",
      "barrier": 383,
      "reaction_energy": 106,
      "error": 1
    }
  ]
}